Calculated reactions, lowest barriers found (gas phase, electronic energies)

reactant: C[C@]1(C#CCl)C[C@@H]1P
product: CC(=C=CCl)CC=P
barrier: 49 ± 1 kcal/mol
reaction energy: -12 ± 1 kcal/mol

reactant: C[C@]1(C#CCl)C[C@@H]1P
product: CC(C)(C#CCl)C=P
barrier: 72 ± 2 kcal/mol
reaction energy: -6 ± 1 kcal/mol

reactant: C[C@]1(C#CCl)C[C@@H]1P
product: C[C@]12/C(=C\Cl)[C@H]1[C@@H]2P
barrier: 86 ± 2 kcal/mol
reaction energy: 5 ± 1 kcal/mol

reactant: C[C@]1(C#CCl)C[C@@H]1P
product: C=C(P)C(C)=C=CCl
barrier: 87 ± 2 kcal/mol
reaction energy: -15 ± 1 kcal/mol